Lowest calculated barriers found (electronic energies, gas phase; products apart)

OC1=C(Br)CC(S)C1

| product | reaction energy (kJ/mol) | barrier (kJ/mol) | kind |
|---|---|---|---|
| O[C@]12C[C@H](C[C@@H]1Br)S2 | 26 ± 2 | 228 ± 9 |  |
| OC1=C(Br)CC=C1.S | 75 ± 2 | 308 ± 2 | loss of hydrogen sulfide |
| OC1=C(Br)C=CC1.S | 79 ± 2 | 316 ± 2 | loss of hydrogen sulfide |
| C/C(O)=C(/Br)CC=S | 60 ± 2 | 326 ± 2 |  |
| C/C(Br)=C(/O)CC=S | 61 ± 2 | 335 ± 2 |  |
| CC(S)CC(Br)=C=O | 75 ± 2 | 375 ± 2 |  |
| OC1(S)CCC=C1Br | 11 ± 2 | 379 ± 2 |  |